Calculated reaction energies (electronic energies, gas phase; products apart; closed-shell steps only; from a machine-learned potential, ±2 kJ/mol)

Start: CC1=NO[Si]2(CS2)C1

| product | reaction energy (kJ/mol) |
|---|---|
| Cc1c[si](CS)on1 | 134 |
| C[N+]#CC[Si]1([O-])CS1 | 34 |
| CS[si]1cc(C)no1 | 69 |
| CC1=NO[SiH](C=S)C1 | 93 |
| C=C1C[Si]2(CS2)ON1 | 68 |

Start: CSC1=C(C)P(C)C(N)CS1

| product | reaction energy (kJ/mol) |
|---|---|
| C.C=C1C(=S)SCC(N)P1C | 54 |
| CS[C@@H]1SC[C@H]2N[C@]1(C)P2C | 45 |
| CSC1=C(C)P(C)C=CS1.N | 47 |
| C=C(N)P(C)/C(C)=C(\S)SC | 66 |
| CSC(SC)=C(C)P(C)C=N | 74 |

Start: C=C(C)[C@@H]1C[C@@H]1CS

| product | reaction energy (kJ/mol) |
|---|---|
| C[C@@H]1CSC[C@H]2C[C@H]21 | -66 |
| C[C@H]1CSC[C@H]2C[C@H]21 | -65 |